[1,3] hydrogen shift: 9 computed examples (gas phase, electronic energies; closed-shell steps only; machine-learned potential)

(reaction energy; kcal/mol)
CC1C=C(C(=N)S)C1 | CC1C=C(C(N)=S)C1 | -10.8 ± 0.6
COC(C)(C)C(S)NCO | COC(C)(C)C([S-])[NH2+]CO | 10.1 ± 0.7
CC(=O)N/C=C/O | C/C(O)=N\C=C\O | 9.6 ± 0.5
C=C/C(C)=C(/N)N=C | C=C/C(C)=C(/[NH-])[NH+]=C | 30.9 ± 2.1
CCC/C(O)=C\OC | CCCC(=O)COC | -11.4 ± 0.3
C=C1NCC(=C)C(=O)S1 | C=C1CN=C(C)SC1=O | -11.6 ± 0.6
CC1=CNC(=O)CC1=O | Cc1c[nH]c(O)cc1=O | 4.6 ± 0.6
C=C(N)[C@@H]1C[C@H]2NN21 | CC(=N)[C@@H]1C[C@H]2NN21 | -3.2 ± 0.6
C=CC(C)C(C)=C=CPC | C/C=C(/C)C(C)=C=CPC | -3.4 ± 0.7